Easiest reactions found, calculated (gas phase, electronic energies; products apart; from a machine-learned potential)

Reactions of CO[C@]1(Cl)C(C)=CN[C@@H]1O
* COC(Cl)(C=O)/C(C)=C\N, barrier 40.8 ± 0.7 kcal/mol; reaction energy +9.2 ± 0.7 kcal/mol
* COC1(Cl)C=NC=C1C.O, barrier 61.0 ± 0.7 kcal/mol; reaction energy +17.4 ± 0.7 kcal/mol

Reactions of CC(C)CCC(=S)C(F)F
* C=C(C)C.C=C(S)C(F)F, barrier 47.0 ± 0.7 kcal/mol; reaction energy +23.4 ± 0.7 kcal/mol
* CC(C)C/C=C(\S)C(F)F, barrier 63.6 ± 0.7 kcal/mol; reaction energy -1.0 ± 0.7 kcal/mol
* CC(C)CCC(S)=C(F)F, barrier 69.2 ± 0.7 kcal/mol; reaction energy +6.6 ± 0.7 kcal/mol

Reactions of C=CC(Br)(CC)C1CC1
* Br.C=C/C(=C\C)C1CC1, barrier 42.0 ± 0.6 kcal/mol; reaction energy +17.2 ± 0.7 kcal/mol
* Br.C=C=C(CC)C1CC1, barrier 45.1 ± 0.7 kcal/mol; reaction energy +30.7 ± 0.7 kcal/mol
* C/C=C(/Br)C1CC1.C=C, barrier 61.5 ± 0.6 kcal/mol; reaction energy +26.5 ± 0.6 kcal/mol
* CCC1=CCCCC1Br, barrier 69.5 ± 0.6 kcal/mol; reaction energy -31.1 ± 0.6 kcal/mol
* C=CC(Br)(CC)C(=C)C, barrier 76.1 ± 2.1 kcal/mol; reaction energy -6.8 ± 0.6 kcal/mol